Calculated reaction path (gas phase, electronic energies; from a machine-learned potential, ±1.7 kcal/mol)

C#CCC1=CC(=O)C=CC1=O.O=P([O-])(O)O → C#C/C=C1/C=C([O-])C=CC1=O.O=P(O)(O)O (hydrogen transfer between molecules)

Start (Å)
O -0.23 -1.11 -1.34
C -0.19 -0.01 -0.80
C -1.28 0.97 -0.97
C -1.07 2.27 -0.78
C 0.23 2.77 -0.29
O 0.45 3.96 -0.15
C 1.25 1.76 0.08
C 1.05 0.45 -0.11
C 2.02 -0.61 0.31
C 2.92 -1.02 -0.77
C 3.68 -1.33 -1.66
H -2.23 0.56 -1.30
H -1.83 3.02 -0.94
H 2.15 2.15 0.54
H 1.45 -1.46 0.67
H 2.61 -0.23 1.14
H 4.33 -1.62 -2.44
O -0.86 -0.46 1.46
P -2.02 -1.39 1.61
O -2.45 -1.95 2.90
O -3.29 -0.60 0.94
O -1.80 -2.62 0.58
H -4.08 -0.97 1.33
H -1.32 -2.31 -0.19

Saddle point (Å), 14 kcal/mol above the start
O -0.60 -0.91 -1.40
C -0.46 0.28 -1.14
C -1.49 1.24 -1.60
C -1.46 2.52 -1.22
C -0.36 3.03 -0.36
O -0.36 4.22 -0.05
C 0.68 2.11 0.02
C 0.69 0.79 -0.34
C 1.70 -0.14 0.12
C 2.17 -1.18 -0.76
C 2.61 -2.08 -1.44
H -2.27 0.82 -2.22
H -2.22 3.23 -1.50
H 1.48 2.52 0.62
H 1.08 -0.79 1.18
H 2.52 0.37 0.62
H 2.96 -2.88 -2.03
O 0.60 -1.33 2.16
P -0.77 -1.97 2.01
O -1.34 -2.74 3.12
O -1.72 -0.71 1.63
O -0.78 -2.85 0.69
H -2.64 -0.96 1.80
H -0.47 -2.35 -0.08

Product (Å), 5 kcal/mol from the start
O -0.62 -0.84 -1.35
C -0.45 0.36 -1.15
C -1.47 1.31 -1.62
C -1.43 2.60 -1.23
C -0.34 3.15 -0.38
O -0.40 4.36 -0.07
C 0.69 2.26 -0.02
C 0.73 0.91 -0.42
C 1.83 0.08 -0.17
C 2.07 -1.20 -0.69
C 2.37 -2.32 -1.08
H -2.27 0.90 -2.21
H -2.20 3.30 -1.51
H 1.53 2.66 0.54
H 0.97 -0.90 1.54
H 2.66 0.54 0.35
H 2.57 -3.31 -1.40
O 0.61 -1.45 2.26
P -0.75 -2.14 1.92
O -1.20 -3.08 2.94
O -1.69 -0.87 1.72
O -0.64 -2.80 0.50
H -2.60 -1.13 1.57
H -0.46 -2.16 -0.22

Bond lengths, start to saddle to product (Å; atoms in order): C9-H15 1.09, 1.38, 2.15; H15-O18 2.64, 1.22, 0.98


C=CCC1=CC(=O)C=CC1=O.[Br-] → [CH2-]C(Br)CC1=CC(=O)C=CC1=O (addition)

Start (Å)
O -0.13 1.75 1.63
C 0.24 0.61 1.39
C 0.48 -0.33 2.51
C 0.93 -1.57 2.28
C 1.21 -2.04 0.91
O 1.66 -3.17 0.74
C 0.93 -1.13 -0.21
C 0.47 0.12 -0.00
C 0.12 1.07 -1.12
C -1.33 0.92 -1.48
C -2.28 1.79 -1.13
H 0.27 0.05 3.50
H 1.13 -2.28 3.08
H 1.08 -1.49 -1.23
H 0.32 2.09 -0.79
H 0.72 0.81 -1.99
H -1.56 0.05 -2.08
H -3.31 1.64 -1.43
H -2.05 2.67 -0.54
Br 0.63 -1.30 -3.80

Saddle point (Å), 44 kcal/mol above the start
O 0.78 1.90 1.79
C 0.78 0.66 1.57
C 1.35 -0.28 2.51
C 1.32 -1.62 2.30
C 0.73 -2.20 1.10
O 0.71 -3.44 0.92
C 0.19 -1.26 0.15
C 0.21 0.10 0.35
C -0.39 1.11 -0.57
C -1.18 0.61 -1.75
C -1.90 1.60 -2.48
H 1.78 0.14 3.41
H 1.73 -2.32 3.02
H -0.22 -1.69 -0.75
H -1.08 1.72 0.02
H 0.38 1.81 -0.91
H -1.71 -0.32 -1.59
H -2.67 1.31 -3.18
H -1.54 2.62 -2.49
Br 0.25 -0.17 -3.19

Product (Å), 43 kcal/mol from the start
O 0.80 1.91 1.77
C 0.79 0.66 1.57
C 1.35 -0.28 2.51
C 1.32 -1.63 2.30
C 0.73 -2.21 1.11
O 0.70 -3.45 0.92
C 0.18 -1.26 0.17
C 0.21 0.09 0.37
C -0.38 1.10 -0.57
C -1.13 0.59 -1.78
C -1.90 1.59 -2.50
H 1.79 0.14 3.40
H 1.74 -2.32 3.02
H -0.24 -1.70 -0.73
H -1.09 1.71 0.01
H 0.39 1.81 -0.89
H -1.70 -0.31 -1.58
H -2.66 1.30 -3.20
H -1.56 2.62 -2.49
Br 0.20 -0.10 -3.17

Changing bonds at start, saddle and product (Å; atoms numbered as listed): C10-Br20 3.77, 2.17, 2.05